Addition, calculated barrier and reaction energy (gas phase, no zero-point energy; relative to separate molecules; closed-shell steps only; ±3 kJ/mol)

(barrier, reaction energy; kJ/mol)
Br.N#CCc1ccco1 → N#CCC1(Br)C=CCO1: 85, -15
C1=CCC=C1.CC(=O)NCC#N → C=C(NCC#N)OC1CC=CC1: 202, 48
C1=CCC=C1.COCCC#N → COCC/C=N/C1C=CC=C1: 206, 21
CN.COc1ccc(CC#N)cc1 → CNC(=N)Cc1ccc(OC)cc1: 211, -65
BO.CN(C)CC#N → CN(C[BH2-][OH2+])CC#N: 228, 56
N#CCC(F)(F)F.c1ccncc1 → FC(F)(F)C=C=NC1C=NC=CC1: 269, 160